Calculated reactions, lowest barriers found (electronic energies, gas phase; relative to separate molecules; from a machine-learned potential, ±0.8 kcal/mol)

# C=C=C(F)F.OCC1=CNC1

| product | reaction energy (kcal/mol) | barrier (kcal/mol) | kind |
|---|---|---|---|
| C=C1C(F)(F)[C@@H]2NC[C@]12CO | -50.5 | 19.9 | [2+2] cycloaddition |
| OCC1(CC=C(F)F)C=NC1 | -52.7 | 20.6 | addition |
| C=CC(F)(F)C1(CO)C=NC1 | -57.4 | 27.8 | addition |
| C=CC(F)(F)C1NC/C1=C/O | -58.0 | 34.0 | addition |